Isomers, calculated energies in kcal/mol (gas phase, no zero-point energy; best shapes found; ±0.7 kcal/mol)

isomer,energy
CCO/N=C(\O)[SiH2]CC,0.0
CCON([C]O)[SiH2]CC,22.0
CCON/C(O)=[SiH]/CC,42.6

isomer,energy
COC(F)(N=O)/N=C/NS,0.0
COC(F)(N=O)N/C=[NH+]\[S-],2.6
COC(F)(N=O)N/C=[NH+]/[S-],11.0
CO[C@@](F)(N=O)N[C@@H]1NS1,12.9